Isomers, calculated energies in kcal/mol (electronic energies, gas phase; best shapes found; from a machine-learned potential, ±0.6 kcal/mol)

CC[C@]1(C)C[Si@H](O)C1  0.0
CC1(C)CCO[SiH2]C1  0.5
CC1(CCO)C[SiH2]C1  45.8